Calculated reactions and barriers (electronic energies, gas phase; reactants and products apart; ±0.6 kcal/mol)

O=C(Cl)[C:4]#C[O:3][NH:2][CH3:1]>>O=C(Cl)[CH:4]=C=[O:3].[CH2:1]=[NH:2]
broken C1–H5, N2–O3; formed C4–H5
barrier 13 kcal/mol, reaction energy -58 kcal/mol

CNO[C:1]#C[C:2](=O)[Cl:3]>>CNO[C:1](=C=[C:2]=O)[Cl:3]
broken C2–Cl3; formed C1–Cl3
barrier 34 kcal/mol, reaction energy -7 kcal/mol

CO[C-:3]1[S+:4]2O[C:5]12Cl.S[C@@H]1[C@@H]2[C@H:1]1[BH:2]2>>CO[C@@:3]12[BH:2][C@@H]3[C@@H](S)[C@@H:1]3[C@:5]1(Cl)O[S:4]2
broken C1–B2, S4–C5; formed C1–C5, B2–C3
barrier 6 kcal/mol, reaction energy -56 kcal/mol